Easiest reactions found, calculated (gas phase, no zero-point energy; products apart; closed-shell steps only; machine-learned potential)

reaction, barrier, reaction energy (kcal/mol)
O=C(O)/C=C/C(O)OC(F)(F)F>>O=C/C=C/C(=O)O.OC(F)(F)F  38.7 ± 0.9  8.0 ± 0.8
O=C(O)/C=C/C(O)OC(F)(F)F>>C=CC(O)OC(F)(F)F.O=C=O  73.9 ± 0.8  -3.6 ± 0.8
O=C(O)/C=C/C(O)OC(F)(F)F>>O.O=C(O)C=C=COC(F)(F)F  84.6 ± 0.8  35.5 ± 0.8
C=CC(O)C#CC>>C=C=C1[C@@H](C)[C@@H]1O  56.0 ± 0.3  15.9 ± 0.3
C=CC(O)C#CC>>C=C=C1[C@@H](C)[C@H]1O  57.1 ± 0.3  16.1 ± 0.3
C=CC(O)C#CC>>C=CC1(O)C=C1C  65.7 ± 0.3  11.0 ± 0.3
C=CC(O)C#CC>>C#C.CC=C=CO  69.1 ± 0.3  39.2 ± 0.3
C=CC(O)C#CC>>C=C=C=CC=C.O  71.8 ± 0.3  16.0 ± 0.3
C=CC(O)C#CC>>C#CC.C=CC=O  76.8 ± 0.3  11.6 ± 0.3
C=CC(O)C#CC>>CC1C=CC(O)=C1  77.5 ± 0.3  -36.5 ± 0.3
C=CC(O)C#CC>>C=CC1O/C1=C/C  77.6 ± 0.3  4.2 ± 0.3
C=CC(O)C#CC>>C=C=CC#CC.O  79.3 ± 0.3  20.1 ± 0.3
CC(C)(CO)NO>>CC(C)(CO)[NH2+][O-]  48.7 ± 0.5  14.2 ± 0.5
CC(C)(CO)NO>>C=O.CC(C)NO  95.9 ± 0.5  22.2 ± 0.5
C[C@@H]1NC(=O)O[C@H]1C>>C[C@@H]1N=C(O)O[C@H]1C  56.9 ± 0.6  15.5 ± 0.6
C[C@@H]1NC(=O)O[C@H]1C>>C=CC(C)NC(=O)O  72.1 ± 0.6  10.4 ± 0.6
C[C@@H]1NC(=O)O[C@H]1C>>C[C@H](O)[C@H](C)N=C=O  80.5 ± 0.6  15.8 ± 0.6
C[C@@H]1NC(=O)O[C@H]1C>>C=CC(C)OC(=N)O  84.7 ± 0.6  34.4 ± 0.6
C[C@@H]1NC(=O)O[C@H]1C>>C=CC(C)OC(N)=O  85.1 ± 0.6  14.1 ± 0.6
C[C@@H]1NC(=O)O[C@H]1C>>CC(=O)C(C)NC=O  89.7 ± 0.6  11.0 ± 0.6
CSC1NCCO1>>C1=NCCO1.CS  38.5 ± 0.5  8.1 ± 0.5
CSC1NCCO1>>CS/C=N/CCO  59.2 ± 0.5  0.4 ± 0.5
CSC1NCCO1>>CS/C=N\CCO  69.0 ± 0.5  1.6 ± 0.5
CSC1NCCO1>>CSCCNC=O  70.7 ± 2.1  -18.6 ± 0.5
CSC1NCCO1>>C[NH+]1CCOC1[S-]  73.9 ± 0.5  19.6 ± 0.5
CSC1NCCO1>>C=CNC(O)SC  82.8 ± 0.5  4.1 ± 0.5
CSC1NCCO1>>C/N=C/SC.C=O  94.9 ± 0.5  21.8 ± 0.5
CSC1NCCO1>>C=NC(OC)SC  105.6 ± 0.5  15.7 ± 0.5
C=CC(SC#N)c1ccc(C(F)(F)F)cc1>>FC(F)(F)c1ccc(/C=C/CN=C=S)cc1  21.1 ± 1.1  -6.6 ± 1.1
C=CC(SC#N)c1ccc(C(F)(F)F)cc1>>C=C/C=C1/C=CC(C(F)(F)F)=CC1N=C=S  36.2 ± 1.1  21.2 ± 1.1
C=CC(SC#N)c1ccc(C(F)(F)F)cc1>>C=C=Cc1ccc(C(F)(F)F)cc1.N=C=S  51.0 ± 1.1  23.2 ± 1.1